Computed reactions, easiest found (gas phase, electronic energies; products apart; from a machine-learned potential, ±3 kJ/mol)

Reactant: NC(=S)/C(O)=N\O
Product: N=C(S)/C(O)=N\O
Barrier: 163 kJ/mol
Reaction energy: 43 kJ/mol

Reactant: NC(=S)/C(O)=N\O
Product: NC(=S)C(=O)NO
Barrier: 167 kJ/mol
Reaction energy: -62 kJ/mol

Reactant: NC(=S)/C(O)=N\O
Product: [NH3+]C1([S-])ON=C1O
Barrier: 230 kJ/mol
Reaction energy: 189 kJ/mol

Reactant: C=C(S)OC#CN(O)C=O
Product: C#CS.O=C=CN(O)C=O
Barrier: 159 kJ/mol
Reaction energy: 8 kJ/mol

Reactant: C=C(S)OC#CN(O)C=O
Product: C=C(S)OC=C=NO.[C-]#[O+]
Barrier: 191 kJ/mol
Reaction energy: -48 kJ/mol

Reactant: C=C(S)OC#CN(O)C=O
Product: C=C=S.O=CN(O)C#CO
Barrier: 214 kJ/mol
Reaction energy: 72 kJ/mol

Reactant: C=C(S)OC#CN(O)C=O
Product: CC(=S)OC#CN(O)C=O
Barrier: 220 kJ/mol
Reaction energy: -53 kJ/mol

Reactant: C=C(S)OC#CN(O)C=O
Product: C=C(S)OC(O)=C=NC=O
Barrier: 223 kJ/mol
Reaction energy: -176 kJ/mol